Isomers, calculated energies in kcal/mol (gas phase, electronic energies; best shapes found)

Cn1pccc1S < Cn1[pH]ccc1=S < CN1P=C[C@@H]2S[C@@H]21 < C[NH+]1P=CC=C1[S-] < C[N+]1=PCC=C1[S-] < CN1PC=C=C1S
0, 7 ± 1, 21 ± 1, 28 ± 1, 31 ± 2, 67 ± 1

CSC(F)(Br)CO/C(N)=N/O < CS[C@@](F)(CBr)O[C@H](N)N=O < CS[C@@](F)(Br)CO[C@H](N)N=O
0, 21 ± 1, 28 ± 1

CC1=CCCC/C1=C\C=S < CC1=C(/C=C/S)CCC=C1 < CC1=CCCCC1=C=CS < CC12CCCCC1=C2C=S
0, 6 ± 1, 18 ± 1, 42 ± 1

CC[C@@]1(C)CCCC(=O)[C@@H]1Cl < CC[C@@]1(C)C[C@@H](C)C(=O)[C@H]1Cl < CCC[C@@]1(C)[C@H](C)[C@@]1(Cl)C=O < CCCC(C)(CC)C(Cl)=C=O
0, 1 ± 1, 28 ± 1, 30 ± 1